Calculated reaction path (gas phase, no zero-point energy; ±3 kJ/mol)

CC(F)(CO)C(=N)CCl → C/C(F)=C(\N)CCl.C=O (loss of formaldehyde)

18
reactant, positions in Å
C -1.00 -1.46 0.16
C -0.67 0.01 0.06
F -1.36 0.68 1.09
C -1.16 0.64 -1.24
O -0.64 -0.01 -2.37
C 0.81 0.26 0.29
N 1.59 0.23 -0.71
C 1.20 0.49 1.72
Cl 2.96 0.60 1.95
H -0.54 -1.99 -0.67
H -2.08 -1.59 0.10
H -0.64 -1.88 1.10
H -2.24 0.54 -1.27
H -0.91 1.70 -1.23
H 0.32 0.03 -2.28
H 2.56 0.37 -0.42
H 0.76 1.42 2.08
H 0.83 -0.32 2.35

18
transition state, 162 kJ/mol above the reactant
C -1.21 -1.61 -0.14
C -0.68 -0.29 0.34
F -1.42 0.23 1.37
C -0.96 0.84 -1.20
O -0.27 0.42 -2.18
C 0.69 -0.03 0.46
N 1.49 -0.42 -0.52
C 1.15 0.85 1.59
Cl 2.84 1.36 1.44
H -0.73 -1.88 -1.07
H -2.28 -1.52 -0.31
H -1.03 -2.39 0.61
H -2.03 0.60 -1.16
H -0.74 1.83 -0.76
H 0.99 -0.39 -1.44
H 2.40 0.02 -0.52
H 0.54 1.75 1.62
H 1.04 0.33 2.54

18
product, +95 kJ/mol relative to the reactant
C -1.54 -1.38 -0.30
C -0.83 -0.50 0.66
F -1.68 0.08 1.55
C -0.28 1.34 -1.85
O 0.09 0.42 -2.53
C 0.48 -0.27 0.79
N 1.46 -0.88 -0.01
C 1.01 0.58 1.89
Cl 1.89 2.01 1.23
H -0.89 -1.71 -1.10
H -2.38 -0.84 -0.74
H -1.94 -2.26 0.21
H -1.35 1.50 -1.63
H 0.43 2.06 -1.41
H 1.11 -1.19 -0.90
H 2.23 -0.25 -0.18
H 0.22 0.96 2.52
H 1.74 0.03 2.48

Bond lengths, start to saddle to product (Å; atoms in order): C2-C4 1.53, 1.93, 3.16; O5-H15 0.97, 1.66, 2.51; N7-H15 2.02, 1.05, 1.01


C=CN(NC)C(C)C=O → C/C=N/C(C)C=O.C=N

21
reactant, positions in Å
C -1.41 2.04 0.47
C -1.23 0.89 -0.17
N -0.01 0.15 -0.07
N 0.64 0.10 -1.34
C 1.39 1.32 -1.57
C -0.28 -1.22 0.39
C 1.01 -2.01 0.56
C -0.94 -1.13 1.76
O -1.83 -1.86 2.12
H -0.64 2.45 1.10
H -2.34 2.59 0.37
H -2.00 0.47 -0.81
H -0.07 -0.01 -2.07
H 0.78 2.23 -1.47
H 1.80 1.28 -2.58
H 2.21 1.37 -0.86
H -0.97 -1.75 -0.28
H 0.78 -3.01 0.90
H 1.66 -1.52 1.29
H 1.54 -2.06 -0.39
H -0.50 -0.38 2.43

21
transition state, 166 kJ/mol above the reactant
C -0.41 2.36 0.10
C -0.86 1.04 0.14
N 0.03 0.12 0.45
N 1.01 0.03 -1.34
C 1.29 1.31 -1.73
C -0.43 -1.27 0.51
C 0.73 -2.20 0.80
C -1.51 -1.37 1.58
O -1.56 -2.25 2.41
H 0.41 2.63 0.74
H -1.07 3.15 -0.24
H -1.82 0.78 -0.31
H 0.17 -0.28 -1.83
H 0.54 2.06 -1.06
H 0.95 1.60 -2.72
H 2.29 1.64 -1.48
H -0.93 -1.55 -0.42
H 0.39 -3.24 0.81
H 1.15 -1.97 1.78
H 1.50 -2.07 0.05
H -2.28 -0.58 1.55

21
product, -69 kJ/mol relative to the reactant
C -0.79 2.55 0.09
C -0.91 1.06 0.13
N -0.14 0.35 0.86
N 0.39 0.01 -2.52
C 1.52 0.46 -2.17
C -0.37 -1.08 0.83
C 0.94 -1.84 0.84
C -1.23 -1.43 2.04
O -1.06 -2.38 2.75
H 0.04 2.88 0.70
H -1.71 3.01 0.45
H -1.67 0.61 -0.51
H 0.42 -0.30 -3.49
H -0.65 2.88 -0.94
H 2.39 0.51 -2.82
H 1.65 0.83 -1.15
H -0.97 -1.36 -0.05
H 0.76 -2.91 0.91
H 1.54 -1.54 1.69
H 1.49 -1.64 -0.08
H -2.07 -0.73 2.21

Changing bonds at start, saddle and product (Å; atoms numbered as listed): N3-N4 1.43, 2.04, 3.43; C5-H14 1.09, 1.25, 3.48; C1-H14 2.93, 1.53, 1.09


O=C=C/C=C\C(F)(F)F → O=C1C=CC1C(F)(F)F (ring closure (ring of 4))

12
reactant, positions in Å
C 0.47 -1.00 0.39
C -0.85 -0.76 0.43
C -1.61 0.39 -0.01
C -1.15 1.49 -0.59
O -0.80 2.46 -1.10
C 1.48 -0.06 -0.15
F 2.71 -0.55 -0.04
F 1.28 0.23 -1.45
F 1.46 1.13 0.49
H 0.86 -1.93 0.77
H -1.47 -1.54 0.86
H -2.68 0.40 0.13

12
transition state, 126 kJ/mol above the reactant
C 0.35 -0.31 0.67
C -0.91 -0.85 0.34
C -1.63 0.08 -0.38
C -0.99 1.26 -0.00
O -0.94 2.39 0.27
C 1.40 -0.04 -0.35
F 2.27 -1.08 -0.43
F 0.95 0.15 -1.60
F 2.14 1.03 -0.03
H 0.83 -0.59 1.61
H -1.32 -1.78 0.72
H -2.46 -0.00 -1.07

12
product, +7 kJ/mol relative to the reactant
C 0.23 -0.01 0.52
C -0.90 -0.94 0.11
C -1.79 0.03 -0.18
C -0.83 1.10 0.17
O -0.81 2.29 0.22
C 1.46 -0.04 -0.34
F 2.12 -1.19 -0.21
F 1.16 0.10 -1.64
F 2.30 0.95 -0.02
H 0.53 -0.05 1.56
H -0.95 -2.02 0.09
H -2.82 0.03 -0.52

Bond lengths, start to saddle to product (Å; atoms in order): C1-C4 3.13, 2.17, 1.57